Loss of carbon monoxide, calculated reaction energy (gas phase, electronic energies; products apart; closed-shell steps only)

(reaction energy; kcal/mol)
O=C(O)C(=O)Cl → O=C(O)Cl.[C-]#[O+]: 1.6 ± 0.4
CC#CN(C=O)C(=O)O → CC=C=NC(=O)O.[C-]#[O+]: 2.8 ± 0.6
CO[SiH](CN=C=O)[SiH2]S → CO[SiH]1CNS[SiH2]1.[C-]#[O+]: 23.8 ± 0.6
O=CN(C(=O)O)[N+](=O)[O-] → O=C(O)[N-][N+](=O)O.[C-]#[O+]: 3.7 ± 0.6
CNC(C)C(=O)OC#CF → CNC(C)OC#CF.[C-]#[O+]: 12.9 ± 0.7
O=C(Br)CCBr → BrCCBr.[C-]#[O+]: 9.3 ± 0.4
C=CC(=C=O)OC=O → C=CC(=O)C=O.[C-]#[O+]: -4.7 ± 0.3
O=C(Cl)CCC1CN1 → ClCCC1CN1.[C-]#[O+]: 11.2 ± 0.6
C/C=C(/C=O)C(=O)C(=O)Cl → CC=C=C(O)C(=O)Cl.[C-]#[O+]: 15.9 ± 0.7